Loss of acetone, calculated (electronic energies, gas phase; products apart; closed-shell steps only; ±3 kJ/mol)

(reaction energy; kJ/mol)
C=C(C)OC(CF)OC | CC(C)=O.CO/C=C\F | 42
C=C(C)OC1CC1=N | CC(C)=O.N=C1C=C1 | 55
CC(ON)C(C)(C)O | CC(C)=O.CCON | 58
C=C(C)OC(CF)OC | CC(C)=O.CO/C=C/F | 42